Calculated reaction path (electronic energies, gas phase; from a machine-learned potential, ±0.8 kcal/mol)

C=C[O-].O=C1C=CC(=O)C(F)=C1 → C=COC1([O-])C=CC(=O)C=C1F (addition)

18
reactant, positions in Å
O 2.527 0.461 -0.834
C 1.369 0.068 -0.696
C 0.229 0.581 -1.456
C -0.959 -0.060 -1.511
C -1.182 -1.343 -0.842
O -2.173 -2.039 -1.054
C -0.103 -1.805 0.039
C 1.048 -1.123 0.123
F 2.041 -1.563 0.910
H 0.412 1.493 -2.008
H -1.788 0.323 -2.089
H -0.264 -2.709 0.609
C 0.220 1.734 1.071
C -0.711 0.795 1.490
O -1.827 0.558 0.960
H -0.035 2.466 0.318
H 1.157 1.837 1.603
H -0.376 0.141 2.318

18
transition state, 10.6 kcal/mol above the reactant
O 2.534 -0.175 -0.392
C 1.366 -0.486 -0.536
C 0.407 0.323 -1.303
C -0.855 -0.090 -1.475
C -1.331 -1.386 -0.960
O -2.461 -1.788 -1.209
C -0.388 -2.215 -0.199
C 0.846 -1.764 0.019
F 1.729 -2.466 0.729
H 0.775 1.268 -1.672
H -1.589 0.498 -2.008
H -0.740 -3.152 0.205
C -0.218 2.502 0.966
C -0.041 1.291 1.589
O -0.727 0.219 1.488
H -1.058 2.682 0.306
H 0.476 3.308 1.166
H 0.860 1.246 2.238

18
product, -1.3 kcal/mol relative to the reactant
O 1.902 -0.160 -0.507
C 0.640 -0.199 -0.349
C -0.174 0.214 -1.546
C -1.165 -0.516 -2.072
C -1.600 -1.779 -1.453
O -2.511 -2.447 -1.938
C -0.901 -2.211 -0.239
C 0.094 -1.469 0.259
F 0.729 -1.869 1.359
H 0.160 1.141 -1.994
H -1.693 -0.225 -2.970
H -1.211 -3.138 0.223
C 0.794 2.599 2.171
C 1.015 1.623 1.273
O 0.059 0.865 0.752
H -0.198 2.825 2.536
H 1.632 3.168 2.544
H 2.012 1.390 0.906

Bond lengths, start to saddle to product (Å; atoms in order): C2-O15 3.63, 3.00, 1.64


C#CCC(NCO)C(=O)O → C#CCC(N)C(=O)O.C=O (loss of formaldehyde)

19
reactant, positions in Å
N 0.568 0.900 -0.077
C -0.157 0.010 0.804
C 0.749 -1.077 1.361
O 0.400 -2.213 1.552
O 1.978 -0.632 1.662
C 1.039 0.295 -1.305
O 2.051 1.085 -1.869
C -1.413 -0.645 0.202
C -2.326 0.374 -0.304
C -3.038 1.255 -0.718
H -0.008 1.705 -0.289
H -0.465 0.604 1.669
H 2.446 -1.388 2.039
H 1.404 -0.709 -1.060
H 0.272 0.203 -2.077
H 2.644 1.312 -1.147
H -1.905 -1.254 0.959
H -1.126 -1.322 -0.604
H -3.683 2.016 -1.082

19
transition state, 42.2 kcal/mol above the reactant
N 0.510 0.825 -0.354
C -0.050 0.052 0.760
C 0.937 -1.015 1.199
O 0.666 -2.177 1.337
O 2.137 -0.482 1.448
C 1.063 0.103 -1.617
O 2.255 0.720 -1.645
C -1.394 -0.575 0.393
C -2.347 0.454 -0.012
C -3.081 1.347 -0.354
H -0.128 1.571 -0.615
H -0.181 0.737 1.600
H 2.735 -1.205 1.682
H 1.061 -0.977 -1.381
H 0.380 0.287 -2.458
H 1.642 1.166 -0.448
H -1.772 -1.132 1.249
H -1.249 -1.295 -0.412
H -3.755 2.112 -0.653

19
product, 10.6 kcal/mol relative to the reactant
N 0.192 1.047 -0.511
C -0.193 0.411 0.745
C 0.871 -0.622 1.046
O 0.730 -1.818 1.016
O 2.035 -0.019 1.329
C 1.903 -1.198 -2.007
O 2.953 -0.880 -1.497
C -1.555 -0.258 0.601
C -2.594 0.735 0.343
C -3.409 1.596 0.110
H -0.470 1.781 -0.731
H -0.226 1.103 1.595
H 2.715 -0.705 1.372
H 1.238 -1.935 -1.536
H 1.569 -0.762 -2.958
H 1.101 1.481 -0.409
H -1.782 -0.814 1.511
H -1.512 -0.977 -0.218
H -4.139 2.343 -0.078

Changing bonds at start, saddle and product (Å; atoms numbered as listed): N1-C6 1.45, 1.56, 3.20; O7-H16 0.96, 1.42, 3.19; N1-H16 2.37, 1.19, 1.01